Calculated reaction path (gas phase, electronic energies; ±0.4 kcal/mol)

CC(=O)CC/[O+]=C/C=O → CC1=[O+]CC1.O=CC=O

Reactant (Å):
C 0.550 -0.097 -0.453
O -0.307 -1.194 -1.061
C 0.147 -1.919 -1.952
C -0.232 0.482 0.692
C 0.626 1.584 1.307
C 0.051 2.337 2.462
O 1.719 1.796 0.830
C -0.781 -3.002 -2.511
O -1.862 -3.138 -2.016
H 0.720 0.607 -1.263
H 1.475 -0.577 -0.155
H 1.169 -1.779 -2.313
H -1.182 0.895 0.352
H -0.453 -0.277 1.444
H 0.771 3.065 2.821
H -0.864 2.842 2.155
H -0.214 1.647 3.263
H -0.385 -3.593 -3.341

Transition state (Å), 12.1 kcal/mol above it:
C 0.716 0.149 -0.273
O -0.318 -1.277 -1.112
C 0.124 -1.963 -2.016
C -0.349 0.469 0.754
C 0.460 1.554 1.378
C 0.108 2.420 2.518
O 1.529 1.612 0.752
C -0.749 -3.072 -2.617
O -1.841 -3.270 -2.169
H 0.766 0.697 -1.199
H 1.520 -0.528 -0.038
H 1.137 -1.806 -2.412
H -1.283 0.813 0.313
H -0.565 -0.360 1.425
H 0.929 3.088 2.753
H -0.786 2.992 2.269
H -0.140 1.801 3.381
H -0.310 -3.639 -3.448

Product (Å), at -4.6 kcal/mol:
C 1.278 0.717 0.015
O 1.205 -1.208 -1.920
C 0.654 -2.108 -2.504
C -0.126 0.302 0.469
C 0.057 1.386 1.465
C -0.708 1.983 2.551
O 1.225 1.764 1.122
C -0.764 -2.538 -2.109
O -1.332 -1.989 -1.201
H 1.375 1.229 -0.931
H 2.099 0.046 0.224
H 1.137 -2.647 -3.330
H -0.935 0.458 -0.240
H -0.227 -0.695 0.889
H -0.157 2.786 3.029
H -1.654 2.347 2.147
H -0.956 1.199 3.270
H -1.223 -3.354 -2.684

Changing bonds at start, saddle and product (Å; atoms numbered as listed): C1-O2 1.52, 1.95, 2.73; C1-O7 2.57, 1.96, 1.53